Easiest reactions found, calculated (gas phase, electronic energies; reactants and products apart; closed-shell steps only)

From F/C=C/CCS

| product | barrier (kcal/mol) | reaction energy (kcal/mol) | kind |
|---|---|---|---|
| C=CCF.C=S | 46.1 ± 0.5 | 28.9 ± 0.4 |  |
| FCC1CCS1 | 54.1 ± 2.0 | -2.8 ± 0.4 |  |
| FC[C@H]1C[C@@H]1S | 74.7 ± 0.4 | 5.6 ± 0.4 |  |
| C=C/C=C/F.S | 75.4 ± 0.5 | 17.6 ± 0.4 | loss of hydrogen sulfide |
| C#CCCS.F | 77.0 ± 0.4 | 23.6 ± 0.4 | loss of hydrogen fluoride |
| C/C=C/F.C=S | 82.1 ± 0.4 | 26.5 ± 0.4 |  |

---

From CCN/N=C/N.CNSN=S

| product | barrier (kcal/mol) | reaction energy (kcal/mol) | kind |
|---|---|---|---|
| CCNN(C=N)SNSNC | 16.6 ± 0.8 | -19.1 ± 0.8 | addition |
| CCN/N=C/NSNSNC | 39.7 ± 0.8 | -19.2 ± 0.8 | addition |

---

From C=C(CC)SO.FC/N=C/Br

| product | barrier (kcal/mol) | reaction energy (kcal/mol) | kind |
|---|---|---|---|
| C=C(CCC(Br)NCF)SO | 82.9 ± 0.8 | -24.6 ± 0.8 | addition |

---

From C=C1CCN=N1.O=C(S)Br

| product | barrier (kcal/mol) | reaction energy (kcal/mol) | kind |
|---|---|---|---|
| CC1(SC(=O)Br)CCN=N1 | 33.5 ± 2.1 | -24.7 ± 0.7 | addition |
| S=C(Br)OCC1CCN=N1 | 35.8 ± 0.7 | -5.0 ± 0.7 | addition |
| OC(S)(Br)CC1=CCN=N1 | 36.8 ± 0.7 | -9.7 ± 0.7 | addition |
| O=C(S)CC1(Br)CCN=N1 | 37.6 ± 0.7 | -21.6 ± 0.7 |  |
| SC(Br)OCC1=CCN=N1 | 47.6 ± 0.7 | 6.1 ± 0.7 | addition |
| C=C1CC=NN1C(O)(S)Br | 48.2 ± 0.7 | -6.1 ± 0.7 | addition |
| SC1(Br)OCC2=NN1CC2 | 61.1 ± 0.7 | 52.3 ± 0.7 | [4+2] cycloaddition |